Easiest reactions found, calculated (gas phase, no zero-point energy; reactants and products apart; closed-shell steps only; ±0.5 kcal/mol)

Start: Cl.O=C1C=C(Br)C(=O)N1
- O=C1C=C(Br)C(O)(Cl)N1: activation energy 24 kcal/mol; reaction energy 3 kcal/mol
- O=C1CC(Cl)(Br)C(=O)N1: activation energy 46 kcal/mol; reaction energy -13 kcal/mol
- O=C1NC(=O)[C@@H](Br)[C@@H]1Cl: activation energy 51 kcal/mol; reaction energy -14 kcal/mol

* * *

Start: OB1CC1(F)CF
- C=C(F)CB(O)F: activation energy 21 kcal/mol; reaction energy -78 kcal/mol
- C=C(CF)B(O)F: activation energy 26 kcal/mol; reaction energy -75 kcal/mol
- O=BCC(F)CF: activation energy 47 kcal/mol; reaction energy -42 kcal/mol
- CC(F)(B=O)CF: activation energy 49 kcal/mol; reaction energy -34 kcal/mol
- F.OB1C=C1CF: activation energy 55 kcal/mol; reaction energy -1 kcal/mol

* * *

Start: CC(=O)[C@@]1(C)CCCC[C@@H]1C
- C=CCCCC/C(C)=C(\C)O: activation energy 62 kcal/mol; reaction energy 33 kcal/mol